Reactions found by calculation (electronic energies, gas phase; closed-shell steps only; from a machine-learned potential)

reactant: CCCC[CH2:1][CH:2]1B[O:3]1
product: CCCC/[CH:1]=[CH:2]/B[OH:3]
bonds: broken C1-H4, C2-O3; formed O3-H4
reaction energy: -31 ± 1 kcal/mol
barrier: 40 ± 1 kcal/mol

reactant: C(CC[CH:2]1O[BH:3]1)C[CH3:1]
product: C1CC[CH2:2]O[BH:3][CH2:1]C1
bonds: broken C1-H4, C2-B3; formed C1-B3, C2-H4
reaction energy: -30 ± 1 kcal/mol
barrier: 42 ± 1 kcal/mol

reactant: CCCCC[CH:1]1[BH:2][O:3]1
product: CCCCC[CH2:1][B:2]=[O:3]
bonds: broken C1-O3, B2-H4; formed C1-H4
reaction energy: -49 ± 1 kcal/mol
barrier: 44 ± 2 kcal/mol

reactant: C[CH2:1]CCC[CH:2]1B[O:3]1
product: C[C@@H:1]1CCC[C@@H:2]1B[OH:3]
bonds: broken C1-H4, C2-O3; formed C1-C2, O3-H4
reaction energy: -40 ± 1 kcal/mol
barrier: 45 ± 1 kcal/mol

reactant: CCCCC[CH:1]1O[BH:2]1
product: CCCCC[C:1]1=[O+][BH2-:2]1
bonds: broken C1-H3; formed B2-H3
reaction energy: 17 ± 1 kcal/mol
barrier: 56 ± 1 kcal/mol

reactant: NC[C:2]#COC#CC=[CH2:1]
product: NC[C:2]1=[C-][O+]=C=C=C[CH2:1]1
bonds: formed C1-C2
reaction energy: 32 ± 1 kcal/mol
barrier: 46 ± 1 kcal/mol

reactant: C1CON(C([CH3:1])=[S:2])C1
product: C1CON(C(=[CH2:1])[SH:2])C1
bonds: broken C1-H3; formed S2-H3
reaction energy: 18 ± 1 kcal/mol
barrier: 63 ± 1 kcal/mol

reactant: CC(=[S:1])[N:2]1CC[CH2:3][O:4]1
product: C/C([SH:1])=[N:2]\CC[CH:3]=[O:4]
bonds: broken N2-O4, C3-H5; formed S1-H5
reaction energy: -24 ± 1 kcal/mol
barrier: 109 ± 1 kcal/mol